Easiest reactions found, calculated (gas phase, no zero-point energy; reactants and products apart)

reaction, barrier, reaction energy (kcal/mol)
CN=C=C1CC1.S=C=C=CS>>C[N+](=C=C1CC1)C(S)C#C[S-]  13.9 ± 0.8  12.7 ± 0.8
CCC[C@@H]1O[C@@]1(C)Br>>CCCC(Br)C(C)=O  34.6 ± 0.6  -22.7 ± 0.6
CCC[C@@H]1O[C@@]1(C)Br>>CCCC(C)(Br)C=O  56.9 ± 2.1  -18.3 ± 0.6
CCC[C@@H]1O[C@@]1(C)Br>>CC/C=C/C(C)(O)Br  58.2 ± 0.6  -13.1 ± 0.6
CCC[C@@H]1O[C@@]1(C)Br>>C=C(Br)C(O)CCC  65.5 ± 0.6  -6.2 ± 0.6
CC(=C=O)OC(C)C>>C=CC.CC(=O)C=O  44.7 ± 0.4  -0.7 ± 0.3
CC(=C=O)OC(C)C>>C[C@@H]1C[C@@](C)(C=O)O1  52.1 ± 2.0  -10.5 ± 0.3
CC(=C=O)OC(C)C>>CC#CO.CC(C)=O  62.5 ± 0.3  21.8 ± 0.3
CC(=C=O)OC(C)C>>CC1=C(O)CC(C)O1  67.8 ± 0.3  -19.6 ± 0.3